Computed barriers and reaction energies (gas phase, no zero-point energy; relative to separate molecules; products apart, ions in contact; closed-shell steps only; machine-learned potential)

C/C(=C(\F)C#[C:2]N)[CH:1]=O>>CC(C(F)=C=[CH:2]N)=[C:1]=O
broken C1-H3; formed C2-H3
energy change 22 ± 3 kJ/mol   barrier 172 ± 3 kJ/mol

C/[C:1](C=O)=C(\F)C#C[NH2:2]>>C[CH:1](C=O)C(F)=C=C=[NH:2]
broken N2-H3; formed C1-H3
energy change 28 ± 3 kJ/mol   barrier 269 ± 3 kJ/mol

C/C(C=O)=[C:1](/C#C[NH2:3])[F:2]>>CC(C=O)=[C:1]=C=C=[NH:3].[FH:2]
broken C1-F2, N3-H4; formed F2-H4
energy change 78 ± 3 kJ/mol   barrier 287 ± 3 kJ/mol

NOC(=C=[C:2](F)[C:3](=S)[OH:4])C=[NH:1]>>NO/C(C#[C:2]F)=C/[NH2:1].S=[C:3]=[O:4]
broken C2-C3, O4-H5; formed N1-H5
energy change 34 ± 3 kJ/mol   barrier 132 ± 3 kJ/mol

N=CC(=C=C(F)C([OH:1])=[S:2])ON>>N=CC(=C=C(F)C(=[O:1])[SH:2])ON
broken O1-H3; formed S2-H3
energy change -4 ± 3 kJ/mol   barrier 145 ± 3 kJ/mol

N=C[C:1](O[NH2:4])=[C:2]=C(F)C(=S)[OH:3]>>N=C[C:1]1(O[NH2:4])[CH:2]=C(F)C(=S)[O:3]1
broken O3-H5, N4-H6; formed C1-O3, C2-H6, N4-H5
energy change -107 ± 3 kJ/mol   barrier 193 ± 3 kJ/mol

N=C[C:1](=C=[C:2](F)C(O)=S)[O:3][NH2:4]>>N=C[C:1]#C[CH:2](F)C(O)=S.[O:3]=[NH:4]
broken C1-O3, N4-H5; formed C2-H5
energy change 134 ± 3 kJ/mol   barrier 233 ± 3 kJ/mol

NOC(=C=C(F)C([OH:3])=[S:4])[CH:2]=[NH:1]>>NOC1=C=C(F)C(=[O:3])[S:4][NH:1][CH2:2]1
broken O3-H5; formed N1-S4, C2-H5
energy change 20 ± 3 kJ/mol   barrier 271 ± 4 kJ/mol

C/C=C1\[C@H:1]2C=C[C@@H:2]12>>CC=C1[CH:1]=CC=[CH:2]1
broken C1-C2
energy change -261 ± 1 kJ/mol   barrier 75 ± 9 kJ/mol

C(/[CH3:1])=[C:2]1\[C@H]2[C@@H]1[CH:3]=[CH:4]2>>C(=[CH2:1])[C@@:2]12[C@H]3[C@@H]1[CH2:3][C@H:4]32
broken C1-H5; formed C2-C4, C3-H5
energy change 26 ± 1 kJ/mol   barrier 236 ± 2 kJ/mol

CC(C)(C)C(=[CH2:1])[CH2:2][CH2:3][CH3:4]>>CC(C)(C)C([CH3:1])=[CH2:2].[CH2:3]=[CH2:4]
broken C2-C3, C4-H5; formed C1-H5
energy change 103 ± 2 kJ/mol   barrier 248 ± 2 kJ/mol

CO/C(=C(\C)[OH:3])[CH2:1][Cl:2]>>COC(C(C)=[O:3])=[CH2:1].[ClH:2]
broken C1-Cl2, O3-H4; formed Cl2-H4
energy change 4 ± 2 kJ/mol   barrier 77 ± 2 kJ/mol

CO/C([CH2:1][Cl:2])=[C:3](\C)O>>COC(=[CH2:1])[C:3](C)(O)[Cl:2]
broken C1-Cl2; formed Cl2-C3
energy change -27 ± 2 kJ/mol   barrier 156 ± 2 kJ/mol

CO/[C:1](CCl)=C(\C)[OH:2]>>CO[CH:1](CCl)C(C)=[O:2]
broken O2-H3; formed C1-H3
energy change -43 ± 2 kJ/mol   barrier 251 ± 2 kJ/mol

CO/C(=C(\C)[OH:2])[CH2:1]Cl>>CO/C(C(C)=[O:2])=[CH:1]\Cl.[H:3][H:4]
broken C1-H3, O2-H4; formed H3-H4
energy change 104 ± 2 kJ/mol   barrier 268 ± 2 kJ/mol

C/C(O)=[C:2](\[O:1]C)[CH2:3]Cl>>CC(O)=[C:2]=[CH:3]Cl.C[OH:1]
broken O1-C2, C3-H4; formed O1-H4
energy change 129 ± 2 kJ/mol   barrier 337 ± 2 kJ/mol

CO/C(CCl)=[C:1](\[CH3:2])[OH:3]>>COC(CCl)=[C:1]=[CH2:2].[OH2:3]
broken C1-O3, C2-H4; formed O3-H4
energy change 118 ± 2 kJ/mol   barrier 361 ± 2 kJ/mol

CN(SCO)[OH:5].Cl[C:1]#C[C:2]12O[S+:4]1[CH-:3]2>>CN(SCO)[O:5][C:1](Cl)=C=[C:2]1O[S:4][CH2:3]1
broken C2-S4, O5-H6; formed C1-O5, C3-H6
energy change -73 ± 4 kJ/mol   barrier 203 ± 4 kJ/mol

CC/C(N)=C(/C#N)[CH:1]1CN[O:2]1>>CCC(=[NH2+])/C(C#N)=[CH:1]\CN[O-:2]
broken C1-O2
energy change 115 ± 9 kJ/mol   barrier 210 ± 9 kJ/mol

CC/C(=C(/C#[N:2])C1CNO1)[NH2:1]>>CCC(C(=C=[NH:2])C1CNO1)=[NH:1]
broken N1-H3; formed N2-H3
energy change 115 ± 3 kJ/mol   barrier 218 ± 3 kJ/mol

CSCC(=O)[PH2:1].O=C(F)C1=[N:2][S:3]1>>CSCC(=O)[PH2:1]=[N:2]C(C(=O)F)=[S:3]
broken N2-S3; formed P1-N2
energy change -199 ± 4 kJ/mol   barrier 16 ± 4 kJ/mol

CC[CH:1]=C=C=C(C)[CH:2](C)C>>CC[CH2:1]C#CC(C)=[C:2](C)C
broken C2-H3; formed C1-H3
energy change -48 ± 2 kJ/mol   barrier 259 ± 2 kJ/mol

CC[CH:1]=C=C=[C:2](C)C(C)[CH3:3]>>CC[CH2:1]C#C[C@:2]1(C)[C@@H](C)[CH2:3]1
broken C3-H4; formed C1-H4, C2-C3
energy change -2 ± 2 kJ/mol   barrier 314 ± 2 kJ/mol

C[SiH2:3]PCC(F)[CH:2]=[CH2:1]>>C[Si@H:3]1PC[C@H](F)[C@H:2]1[CH3:1]
broken Si3-H4; formed C1-H4, C2-Si3
energy change -120 ± 2 kJ/mol   barrier 224 ± 2 kJ/mol

C=C[CH:1]([F:2])[CH2:3]P[SiH2]C>>C=C/[CH:1]=[CH:3]/P[SiH2]C.[FH:2]
broken C1-F2, C3-H4; formed F2-H4
energy change 34 ± 2 kJ/mol   barrier 252 ± 2 kJ/mol

C=C[CH:1](C[PH:3][SiH2:4]C)[F:2]>>C=C[CH:1]1C[PH:3]1.C[SiH2:4][F:2]
broken C1-F2, P3-Si4; formed C1-P3, F2-Si4
energy change -85 ± 2 kJ/mol   barrier 252 ± 3 kJ/mol

C=C[CH:1]([F:2])[CH2:3][PH:4][SiH2]C>>C=C[CH:1]=[CH2:3].C[SiH2][PH:4][F:2]
broken C1-F2, C3-P4; formed F2-P4
energy change 28 ± 2 kJ/mol   barrier 264 ± 2 kJ/mol

C[SiH2][PH:3]CC(F)[CH:2]=[CH2:1]>>C[SiH2][P:3]1C[C@H](F)[C@@H:2]1[CH3:1]
broken P3-H4; formed C1-H4, C2-P3
energy change -37 ± 2 kJ/mol   barrier 295 ± 3 kJ/mol

FC(CP[SiH2:3][CH3:4])[CH:2]=[CH2:1]>>F[C@H]1CP[SiH2:3][C@H:2]1[CH2:1][CH3:4]
broken Si3-C4; formed C1-C4, C2-Si3
energy change -74 ± 2 kJ/mol   barrier 337 ± 2 kJ/mol

C[C@H](Br)[C@H:4](C)[N:3](P)[CH2:2]N=[CH2:1]>>CC(Br)/[C:4](C)=[N:3]/P.N([CH3:1])=[CH2:2]
broken C2-N3, C4-H5; formed C1-H5
energy change 45 ± 3 kJ/mol   barrier 182 ± 3 kJ/mol

C[C@H](Br)[C@H](C)N(P)[CH2:3][N:2]=[CH2:1]>>C[C@H](Br)[C@H](C)N(P)[CH3:3].[CH:1]#[N:2]
broken C1-H4, N2-C3; formed C3-H4
energy change 9 ± 3 kJ/mol   barrier 284 ± 3 kJ/mol

C=NCN([C@@H](C)[C@H:2](C)[Br:3])[PH2:1]>>C=NC[N+](C(C)[CH2:2]C)=[PH:1].[Br-:3]
broken P1-H4, C2-Br3; formed C2-H4
energy change 181 ± 9 kJ/mol   barrier 296 ± 9 kJ/mol

C[C@H](Br)[C@@H](N(P)C[N:2]=[CH2:1])[CH3:3]>>C[C@H](Br)[C@H]1N(P)C[NH:2][CH2:1][CH2:3]1
broken C3-H4; formed C1-C3, N2-H4
energy change -74 ± 3 kJ/mol   barrier 397 ± 3 kJ/mol

C#C[C@@H](Br)N(C)[C@@:1](C)(N)[Cl:2]>>C#CC(Br)N(C)[C:1](C)=[NH2+].[Cl-:2]
broken C1-Cl2
energy change -7 ± 3 kJ/mol   barrier 34 ± 3 kJ/mol

C[N:3]([C@H:2](Br)C#[CH:1])[C@@:4](C)(N)[Cl:5]>>Br[CH:2]=C=[CH:1][Cl:5].C/[N:3]=[C:4](/C)N
broken C2-N3, C4-Cl5; formed C1-Cl5
energy change 52 ± 3 kJ/mol   barrier 129 ± 3 kJ/mol

C#C[C@@H](Br)[N:1](C)[C@:2](N)([CH3:3])[Cl:4]>>C#CC(Br)[NH+:1](C)[C:2](N)=[CH2:3].[Cl-:4]
broken C2-Cl4, C3-H5; formed N1-H5
energy change 118 ± 3 kJ/mol   barrier 316 ± 3 kJ/mol